Easiest reactions found, calculated (electronic energies, gas phase; relative to separate molecules; products apart, ions in contact; closed-shell steps only; ±0.6 kcal/mol)

# C/C=C\C=O.[SiH4]
- C/C=C\CO[SiH3]: Ea = 37.4 kcal/mol   reaction energy -37.7 kcal/mol
- CCC([SiH3])C=O: Ea = 50.3 kcal/mol   reaction energy -28.9 kcal/mol
- CC/C=C/O[SiH3]: Ea = 57.8 kcal/mol   reaction energy -41.6 kcal/mol

# C=C/C=C/[SiH3].CN
- C/C=C\C([SiH3])NC: Ea = 36.9 kcal/mol   reaction energy -11.7 kcal/mol
- C/C=C\C([SiH3])CN: Ea = 40.8 kcal/mol   reaction energy -20.8 kcal/mol
- C=C/C=C/[SiH2]NC.[H][H]: Ea = 42.6 kcal/mol   reaction energy -8.8 kcal/mol
- C=CCC([SiH3])NC: Ea = 50.3 kcal/mol   reaction energy -10.4 kcal/mol
- CNC(C)/C=C/[SiH3]: Ea = 53.6 kcal/mol   reaction energy -16.1 kcal/mol
- C/C=C/C([SiH3])NC: Ea = 62.6 kcal/mol   reaction energy -13.4 kcal/mol

# C=C(C)OC(F)(F)F.NN
- CC(C)(NN)OC(F)(F)F: Ea = 49.5 kcal/mol   reaction energy -26.9 kcal/mol
- C=C(C)OC(F)(F)NN.F: Ea = 67.5 kcal/mol   reaction energy -5.3 kcal/mol

# CC#CCBr.[CH2-][S+](C)C
- C=C=C(C)C[S+](C)C.[Br-]: Ea = 12.1 kcal/mol   reaction energy -44.9 kcal/mol

# CC1OC=C1O.CN=C=CON
- C/N=C/[C@H](ON)[C@H]1O[C@H](C)C1=O: Ea = 22.4 kcal/mol   reaction energy -59.4 kcal/mol

# C1=CCC=C1.C=C/C=C/Br
- Br[C@H]1C=CC[C@H]2C=CC[C@@H]12: Ea = 18.3 kcal/mol   reaction energy -38.3 kcal/mol
- Br/C=C/[C@H]1C[C@@H]2C=C[C@H]1C2: Ea = 19.4 kcal/mol   reaction energy -24.6 kcal/mol
- CC(/C=C/Br)C1C=CC=C1: Ea = 31.5 kcal/mol   reaction energy -21.3 kcal/mol
- Br/C=C/CCC1C=CC=C1: Ea = 34.7 kcal/mol   reaction energy -20.0 kcal/mol
- C=C/C(=C/Br)C1C=CCC1: Ea = 43.9 kcal/mol   reaction energy -19.6 kcal/mol